Calculated relative energies of isomers, kcal/mol (electronic energies, gas phase; best shapes found; from a machine-learned potential, ±0.6 kcal/mol)

| isomer | energy |
|---|---|
| Fc1ccc[nH]1 | 0 |
| FC1=NCC=C1 | 5 |
| FC1=CCC=N1 | 11 |

---

| isomer | energy |
|---|---|
| CCC1=C(Cl)C(C)CC1 | 0 |
| C/C=C(CC)\C(Cl)=C/C | 17 |
| C=CC(Cl)=C(CC)CC | 18 |
| C=C(CC)/C(Cl)=C\CC | 19 |
| C/C=C(/Cl)C1(CC)CC1 | 25 |
| CCC1(CC)CC=C1Cl | 26 |

---

| isomer | energy |
|---|---|
| O=CC1CCCCS1 | 0 |
| O/C=C1/CCCCS1 | 4 |
| CCCCC(=S)C=O | 16 |
| C=CCC/C(S)=C/O | 25 |
| C=CCCC(=S)CO | 26 |
| OC=C=CCCCS | 43 |

---

| isomer | energy |
|---|---|
| CC1=C([SiH3])OCC1C | 0 |
| CC(C)=C(C)C(=O)[SiH3] | 4 |
| C=C(C)/C(C)=C(\O)[SiH3] | 8 |
| CC1=C([SiH3])OC1(C)C | 16 |
| CC(C)C1(C)[SiH2]C1=O | 23 |
| CC(C)=C(C)C(O)=[SiH2] | 30 |

---

| isomer | energy |
|---|---|
| CC(CO)N=O | 0 |
| O=NCCCO | 2 |
| CCCON=O | 4 |

---

| isomer | energy |
|---|---|
| CC(=O)[C@](C)(S)C[C@H](C)Cl | 0 |
| CO[C@]1(C)S[C@@H]1C[C@@H](C)Cl | 17 |
| CO/C(C)=C(/S)CC(C)Cl | 21 |
| C=C(S)[C@](C)(OC)[C@@H](C)Cl | 24 |

---

| isomer | energy |
|---|---|
| CC/C(C)=C\C=N | 0 |
| C/C=C(C)\C=N\C | 4 |
| C=NC/C(C)=C\C | 12 |
| C/C=C(/C)C1CN1 | 20 |

---

| isomer | energy |
|---|---|
| CS(=O)CON=O | 0 |
| C[S+](O)[CH-]ON=O | 27 |
| [CH2-][S+](O)CON=O | 28 |
| CS1(ON=O)CO1 | 30 |

---

| isomer | energy |
|---|---|
| C=C(OC)C(C)=N | 0 |
| C=C(N)C(=C)OC | 3 |
| COC1=C(N)CC1 | 14 |
| C=[O+][C-](C)C(=C)N | 46 |

---

| isomer | energy |
|---|---|
| CCC(C)NC=O | 0 |
| CCC(N)CC=O | 16 |
| CC[C@H]1C[C@@H](O)N1 | 26 |